Isomers, calculated energies in kcal/mol (gas phase, electronic energies; best shapes found; from a machine-learned potential, ±0.6 kcal/mol)

isomer,energy
Cl[C@@]12CC[C@@H](N1)SCO2,0.0
SCOC1(Cl)CCC=N1,8.4
SCOC1(Cl)CC=CN1,13.7
NC1CC=C(Cl)OCS1,15.9

isomer,energy
CC(=O)CCCC(C)=S,0.0
CC(=S)OC1(C)CCC1,14.7
C[C@@]1(S)O[C@]2(C)C[C@H]1C2,17.4

isomer,energy
CC1CC=C(F)C1=S,0.0
CC1=C(S)C(F)=CC1,2.7
CC1C=CC(F)=C1S,5.5
C=C/C(F)=C1/SC1C,27.2
CC/C=C\C(F)=C=S,34.6

isomer,energy
CC1=N[C@@H](C)O[C@@]1(N)F,0.0
C/C=N/C(C)(N)C(=O)F,6.9
C/C=N/C(=[NH2+])C(C)([O-])F,32.5
C/C=N/[C@@]1(C)N[C@@]1(O)F,35.0

isomer,energy
CC#CC(C)(OC)/C(F)=N/C,0.0
CC#CN(C)/C(F)=C(\C)OC,18.8
C=C=[C-]/[N+](C)=C(/F)C(C)OC,51.6

isomer,energy
O=S1NC=NO1,0.0
OS1=NC=NO1,14.2
O=NC1NS1=O,42.5